Calculated start, saddle point and product (gas phase, no zero-point energy; ±0.5 kcal/mol)

C=C=C(C)/C=C/Cl → C=C1C(C)=CC1Cl (ring closure (ring of 4))

Start (Å)
C -1.12 -1.71 1.32
C -0.34 -0.90 0.66
C 0.43 -0.08 -0.03
C 1.93 -0.13 0.10
C -0.12 0.92 -0.95
C -1.35 1.44 -0.82
Cl -1.98 2.59 -1.94
H -1.38 -2.68 0.92
H -1.51 -1.44 2.29
H 2.25 -0.91 0.78
H 2.31 0.83 0.46
H 2.39 -0.31 -0.88
H 0.52 1.26 -1.76
H -2.03 1.17 -0.03

Saddle point (Å), 30 kcal/mol above the start
C -1.40 -1.31 1.02
C -0.58 -0.40 0.52
C 0.58 -0.02 -0.12
C 1.98 -0.40 0.22
C 0.11 0.91 -1.06
C -1.12 1.35 -0.56
Cl -2.42 1.78 -1.62
H -1.19 -2.37 0.90
H -2.31 -1.03 1.54
H 2.07 -1.47 0.38
H 2.32 0.11 1.12
H 2.65 -0.12 -0.59
H 0.52 1.15 -2.03
H -1.20 1.84 0.40

Product (Å), -8 kcal/mol from the start
C -1.31 -0.83 1.27
C -0.68 -0.04 0.42
C 0.63 0.02 -0.25
C 1.84 -0.83 -0.12
C 0.29 1.10 -0.98
C -1.08 1.23 -0.34
Cl -2.48 1.07 -1.44
H -0.83 -1.72 1.68
H -2.33 -0.63 1.57
H 1.60 -1.87 -0.34
H 2.21 -0.80 0.91
H 2.62 -0.50 -0.79
H 0.79 1.70 -1.73
H -1.26 2.11 0.26

Changing bonds at start, saddle and product (Å; atoms numbered as listed): C2–C6 2.94, 2.13, 1.53


S=C/C=C/Cl → ClC1C=CS1 (ring closure (ring of 4))

Start (Å)
S 2.17 -0.37 0.85
C 0.99 -0.84 -0.15
C -0.30 -0.20 -0.36
C -0.67 0.91 0.29
Cl -2.18 1.67 0.04
H 1.15 -1.74 -0.76
H -0.98 -0.65 -1.07
H -0.03 1.40 1.01

Saddle point (Å), 26 kcal/mol above the start
S 1.44 -0.25 1.27
C 0.85 -0.91 -0.17
C -0.34 -0.33 -0.51
C -0.44 0.88 0.23
Cl -1.94 1.46 0.80
H 1.39 -1.66 -0.74
H -1.10 -0.68 -1.19
H 0.31 1.66 0.15

Product (Å), 5 kcal/mol from the start
S 1.12 -0.02 1.25
C 0.72 -1.03 -0.15
C -0.26 -0.28 -0.66
C -0.20 0.86 0.30
Cl -1.69 1.21 1.19
H 1.20 -1.95 -0.45
H -0.89 -0.40 -1.53
H 0.17 1.80 -0.10

Changing bonds at start, saddle and product (Å; atoms numbered as listed): S1–C4 3.17, 2.43, 1.85


CC(=N)OC(C)ON(C)S → CC(=N)OC(C)O.CN=S

Start (Å)
C 1.89 -2.59 -0.69
C 1.14 -1.54 0.08
N 0.39 -1.69 1.09
O 1.37 -0.32 -0.47
C 0.66 0.77 0.07
C 1.37 2.02 -0.34
O -0.64 0.69 -0.50
N -1.55 1.39 0.37
C -2.48 0.38 0.87
S -2.30 2.66 -0.46
H 1.81 -3.55 -0.20
H 2.94 -2.31 -0.77
H 1.49 -2.66 -1.70
H 0.37 -2.67 1.35
H 0.57 0.65 1.15
H 1.45 2.06 -1.42
H 2.37 2.06 0.10
H 0.80 2.89 0.00
H -3.16 0.87 1.56
H -1.90 -0.38 1.38
H -3.04 -0.08 0.05
H -3.00 1.95 -1.37

Saddle point (Å), 38 kcal/mol above the start
C 1.80 -2.53 -1.01
C 1.11 -1.53 -0.14
N 0.50 -1.70 0.95
O 1.23 -0.29 -0.68
C 0.61 0.76 0.00
C 1.18 2.07 -0.47
O -0.81 0.65 -0.31
N -1.63 1.44 0.78
C -2.55 0.42 1.28
S -2.39 2.55 -0.36
H 1.72 -3.53 -0.58
H 2.85 -2.27 -1.12
H 1.34 -2.53 -1.99
H 0.52 -2.68 1.22
H 0.66 0.61 1.07
H 1.11 2.14 -1.56
H 2.22 2.13 -0.18
H 0.62 2.89 -0.02
H -3.17 0.93 2.02
H -1.97 -0.37 1.77
H -3.18 0.01 0.49
H -1.25 1.44 -1.02

Product (Å), -10 kcal/mol from the start
C 2.05 -2.55 -0.47
C 1.10 -1.48 -0.03
N 0.22 -1.53 0.87
O 1.30 -0.36 -0.77
C 0.41 0.73 -0.53
C 1.11 1.97 -1.04
O -0.81 0.50 -1.17
N -1.97 1.88 1.44
C -2.57 0.57 1.67
S -2.71 2.86 0.47
H 1.94 -3.44 0.15
H 3.07 -2.19 -0.40
H 1.86 -2.82 -1.50
H 0.24 -2.45 1.32
H 0.19 0.79 0.53
H 1.32 1.87 -2.11
H 2.05 2.12 -0.52
H 0.47 2.83 -0.88
H -2.67 0.44 2.75
H -1.84 -0.17 1.32
H -3.52 0.45 1.16
H -0.67 0.59 -2.12

Bond lengths, start to saddle to product (Å; atoms in order): O7–N8 1.43, 1.57, 3.17; S10–H22 1.35, 1.72, 4.00; O7–H22 2.82, 1.15, 0.96